Lowest calculated barriers found (electronic energies, gas phase; closed-shell steps only; machine-learned potential, ±0.6 kcal/mol)

{
  "reactant": "C/N=C(/N/C=C/N)ON",
  "reactions_kcal_mol": [
    {
      "product": "C/N=C(/N=C/CN)ON",
      "reaction_energy": 4.8,
      "barrier": 72.1
    }
  ]
}